Isomers, calculated energies in kJ/mol (electronic energies, gas phase; best shapes found; machine-learned potential, ±2 kJ/mol)

isomer,energy
C=C(C)/C=C\C(N)=C\N,0
C=C(C)C=C=C(N)CN,62
C=C(C)/C=C\C1(N)CN1,83
CC1(C)C=C1C(=N)CN,136

---

isomer,energy
C=NCC(=O)OC,0
C/N=C\C(=O)OC,2
COC1CN=CO1,3
C=NC(=O)COC,59
C=NC(C=O)OC,94
C=N[C@@H]1O[C@H]1OC,147